Calculated reaction energies (gas phase, no zero-point energy; products apart; from a machine-learned potential, ±3 kJ/mol)

O/C=[C:2](/[CH3:1])[N:3]=C=[C:4]=C1CN1 → C(#[N:3])/[CH:4]=C1\CN1.OC=[C:2]=[CH2:1] (fragmentation): broken C1–H5, C2–N3; formed C4–H5; ΔE = 31 kJ/mol

C/C(=C/O)N=C=C=[C:1]1[CH2:2][NH:3]1 → C/C(=C/O)N=C=C=[C:1]=[N:3][CH3:2] (rearrangement): broken C1–C2, N3–H4; formed C2–H4; ΔE = -101 kJ/mol